Computed reactant, transition state and product (gas phase, no zero-point energy; machine-learned potential, ±3 kJ/mol)

CCC(=N)C(C)=N → C/C=C(\[NH-])C(C)=[NH2+] ([1,4] hydrogen shift)

17
reactant, positions in Å
C -1.723 0.456 1.832
C -0.399 -0.071 1.309
C -0.186 0.145 -0.167
N -0.993 0.722 -0.972
C 1.095 -0.363 -0.751
C 1.305 -0.167 -2.223
N 1.917 -0.928 0.048
H -1.819 1.530 1.680
H -1.804 0.270 2.902
H -2.570 -0.033 1.351
H 0.438 0.387 1.836
H -0.301 -1.138 1.508
H -1.829 1.029 -0.477
H 1.246 0.890 -2.474
H 2.274 -0.563 -2.518
H 0.518 -0.663 -2.787
H 2.748 -1.231 -0.458

17
transition state, 210 kJ/mol above the reactant
C -1.754 0.251 1.851
C -0.409 0.130 1.191
C -0.376 0.197 -0.242
N -1.286 0.394 -1.151
C 0.937 -0.276 -0.759
C 1.462 0.112 -2.084
N 1.508 -1.064 0.086
H -2.236 1.219 1.665
H -1.676 0.134 2.931
H -2.435 -0.520 1.483
H 0.392 0.696 1.670
H 0.769 -1.007 0.988
H -2.150 0.699 -0.703
H 1.878 1.118 -2.015
H 2.224 -0.572 -2.448
H 0.615 0.162 -2.766
H 2.451 -1.400 -0.061

17
product, +178 kJ/mol relative to the reactant
C -1.810 0.587 1.800
C -0.533 0.102 1.206
C -0.406 0.038 -0.192
N -1.259 0.332 -1.169
C 0.905 -0.359 -0.666
C 1.375 0.087 -1.994
N 1.655 -1.168 0.042
H -2.048 1.602 1.457
H -1.772 0.603 2.887
H -2.652 -0.042 1.495
H 0.351 0.065 1.828
H 1.287 -1.521 0.913
H -2.129 0.670 -0.765
H 1.399 1.175 -2.015
H 2.343 -0.329 -2.261
H 0.603 -0.203 -2.708
H 2.604 -1.369 -0.222

Changing bonds at start, saddle and product (Å; atoms numbered as listed): C2–H12 1.09, 1.65, 2.46; N7–H12 2.66, 1.17, 1.01


C=NC(C)(F)SC → C/N=C(/C)F.C=S

15
reactant, positions in Å
C -0.514 -1.501 1.138
N 0.030 -1.194 0.032
C 0.647 0.092 -0.105
C 2.072 -0.064 -0.577
F 0.675 0.784 1.110
S -0.270 1.082 -1.309
C -1.893 1.072 -0.533
H -0.533 -0.842 2.003
H -0.979 -2.477 1.217
H 2.631 -0.608 0.183
H 2.520 0.915 -0.726
H 2.091 -0.628 -1.506
H -2.329 0.077 -0.553
H -1.826 1.442 0.486
H -2.511 1.750 -1.116

15
transition state, 169 kJ/mol above the reactant
C -1.024 -1.124 0.769
N 0.111 -1.152 0.012
C 0.889 -0.103 0.092
C 2.236 -0.079 -0.545
F 0.858 0.654 1.231
S -0.319 1.184 -1.294
C -1.770 1.098 -0.468
H -0.974 -0.705 1.774
H -1.641 -2.009 0.676
H 2.940 -0.592 0.109
H 2.566 0.946 -0.685
H 2.190 -0.595 -1.499
H -1.665 -0.186 0.195
H -1.922 1.714 0.412
H -2.661 0.851 -1.035

15
product, +69 kJ/mol relative to the reactant
C -1.225 -1.597 0.443
N 0.103 -1.441 -0.121
C 0.855 -0.528 0.278
C 2.219 -0.226 -0.219
F 0.487 0.350 1.262
S -0.691 1.710 -1.875
C -1.443 2.227 -0.548
H -1.427 -0.946 1.292
H -1.349 -2.634 0.746
H 2.931 -0.259 0.604
H 2.230 0.778 -0.641
H 2.494 -0.948 -0.979
H -1.953 -1.396 -0.342
H -0.923 2.319 0.400
H -2.496 2.489 -0.556

Changing bonds at start, saddle and product (Å; atoms numbered as listed): C3–S6 1.81, 2.25, 3.47; C7–H13 1.09, 1.45, 3.66; C1–H13 2.94, 1.27, 1.09


CS[C@@]1(C)ON[C@](C)(N)S1 → CSC1(C)ON=C(C)S1.N (loss of ammonia)

22
reactant, positions in Å
C -1.710 -0.569 2.828
S -2.033 -0.457 1.055
C -0.634 0.586 0.544
C -0.608 1.936 1.225
O 0.619 -0.009 0.776
N 0.732 -1.071 -0.201
C 0.703 -0.381 -1.493
C 0.468 -1.394 -2.591
N 1.945 0.323 -1.718
S -0.775 0.717 -1.284
H -1.951 0.354 3.350
H -0.670 -0.842 2.995
H -2.347 -1.365 3.204
H -0.487 1.809 2.301
H -1.540 2.462 1.035
H 0.224 2.523 0.842
H 1.692 -1.376 -0.053
H 0.384 -0.894 -3.556
H -0.444 -1.949 -2.395
H 1.315 -2.078 -2.634
H 2.060 1.037 -1.010
H 1.933 0.791 -2.615

22
transition state, 211 kJ/mol above the reactant
C -1.597 -0.869 2.660
S -2.047 -0.412 0.976
C -0.648 0.702 0.603
C -0.720 2.014 1.354
O 0.600 0.142 0.832
N 0.782 -0.977 -0.113
C 0.538 -0.349 -1.382
C 0.295 -1.370 -2.464
N 1.962 0.276 -1.590
S -0.714 0.947 -1.231
H -1.730 -0.047 3.360
H -0.568 -1.219 2.673
H -2.259 -1.685 2.945
H -0.692 1.816 2.424
H -1.647 2.532 1.119
H 0.129 2.639 1.087
H 2.092 -0.449 -0.649
H 0.247 -0.909 -3.449
H -0.645 -1.872 -2.255
H 1.095 -2.111 -2.447
H 1.984 1.265 -1.370
H 2.415 0.091 -2.480

22
product, -18 kJ/mol relative to the reactant
C -1.885 -0.732 2.900
S -2.286 -0.430 1.167
C -0.804 0.512 0.664
C -0.666 1.840 1.373
O 0.384 -0.224 0.893
N 0.613 -1.174 -0.126
C 0.027 -0.829 -1.210
C 0.173 -1.611 -2.465
N 2.630 0.736 -2.102
S -0.917 0.651 -1.147
H -2.026 0.155 3.512
H -0.862 -1.094 2.977
H -2.562 -1.511 3.241
H -0.557 1.667 2.442
H -1.553 2.446 1.206
H 0.215 2.362 1.009
H 2.714 0.156 -1.276
H 0.631 -0.983 -3.228
H -0.800 -1.950 -2.815
H 0.815 -2.465 -2.278
H 2.044 1.519 -1.839
H 3.549 1.111 -2.294

Changing bonds at start, saddle and product (Å; atoms numbered as listed): N6–H17 1.02, 1.51, 2.74; C7–N9 1.44, 1.57, 3.17; N9–H17 2.39, 1.20, 1.01